Lowest calculated barriers found (gas phase, electronic energies; reactants and products apart; closed-shell steps only; machine-learned potential)

reaction, reaction energy, barrier (kcal/mol)
C/C(O)=C\NS.O=COC=O >> CC(=O)[C@H](NS)[C@@H](O)OC=O  -24.4 ± 0.8  14.6 ± 0.8
C/C(O)=C\NS.O=COC=O >> CC(=O)[C@H](NS)[C@H](O)OC=O  -25.6 ± 0.8  16.1 ± 0.8
C/C(O)=C\NS.O=COC=O >> C[C@](O)(OC=O)[C@H](C=O)NS  -20.3 ± 0.8  26.6 ± 0.8
C#CC(=O)CN.CCC1(C)CC1 >> CCC1(CC=C=C(O)CN)CC1  -16.4 ± 0.8  71.0 ± 0.8
C=C(CC)C(=C=N)NN >> C=C(CC)C(=N)C#N.N  -38.5 ± 0.6  38.1 ± 0.7
C=C(CC)C(=C=N)NN >> CC1(C(=C=N)NN)CC1  9.2 ± 0.6  78.2 ± 2.1
F[C@H]1S[C@]2(F)C=C[C@H]1C2 >> FC1=CC=CC1.FC=S  28.3 ± 0.7  36.2 ± 0.6
F[C@H]1S[C@]2(F)C=C[C@H]1C2 >> FC1=C[C@@H]([C@@H](F)S)C=C1  7.1 ± 0.6  55.8 ± 2.1
F[C@H]1S[C@]2(F)C=C[C@H]1C2 >> FC(=S)C1CC=C(F)C1  1.2 ± 0.6  59.5 ± 0.7
F[C@H]1S[C@]2(F)C=C[C@H]1C2 >> FC1=C=C[C@H]([C@@H](F)S)C1  68.3 ± 0.6  88.7 ± 0.7